Calculated reactions, lowest barriers found (electronic energies, gas phase; reactants and products apart; closed-shell steps only)

C1=CCON=C1.OC1=NOC1S
1. O=C1[C@@H](S)ON1[C@H]1C=NOCC1; activation energy 1.21 ± 0.04 eV, reaction energy -1.31 ± 0.04 eV  (addition)
2. OC1=NO[C@@H]1S[C@@H]1CC=NOC1; activation energy 2.11 ± 0.04 eV, reaction energy -0.93 ± 0.04 eV  (addition)

---

OCC=C=CCCl
1. C#CCCCl.C=O; activation energy 1.96 ± 0.02 eV, reaction energy 0.85 ± 0.02 eV  (loss of formaldehyde)
2. C=CC#CCO.Cl; activation energy 2.26 ± 0.02 eV, reaction energy 0.73 ± 0.02 eV  (loss of hydrogen chloride)
3. C=C/C(Cl)=C\CO; activation energy 2.29 ± 0.02 eV, reaction energy -0.58 ± 0.02 eV  ([1,3] shift of a group)
4. C=C/C(O)=C/CCl; activation energy 2.88 ± 0.02 eV, reaction energy -0.93 ± 0.02 eV  ([1,3] shift of a group)
5. C=CC#CCCl.O; activation energy 3.08 ± 0.02 eV, reaction energy 0.48 ± 0.02 eV  (loss of water)
6. C=C=C=CCCl.O; activation energy 3.10 ± 0.02 eV, reaction energy 0.82 ± 0.02 eV  (loss of water)
7. ClCCC1=CCO1; activation energy 3.38 ± 0.02 eV, reaction energy -0.10 ± 0.02 eV
8. C=C=CCCl.C=O; activation energy 3.79 ± 0.02 eV, reaction energy 0.85 ± 0.02 eV  (loss of formaldehyde)

---

C=C1SC[C@@]2(C)O[C@@H]12
1. C=C1SCC(C)C1=O; activation energy 2.58 ± 0.09 eV, reaction energy -0.99 ± 0.02 eV
2. C=C1SC=C(C)C1O; activation energy 2.74 ± 0.02 eV, reaction energy -0.40 ± 0.02 eV
3. C=C1C=C(C)O[S+]1[CH2-]; activation energy 2.90 ± 0.09 eV, reaction energy 1.33 ± 0.02 eV
4. C=C1CSC(C)=CO1; activation energy 3.10 ± 0.02 eV, reaction energy -0.17 ± 0.02 eV
5. CC12C=C(CO1)SC2; activation energy 3.35 ± 0.02 eV, reaction energy 2.90 ± 0.09 eV  ([1,3] shift of a group)
6. CC1=[S+][CH-][C@@]2(C)O[C@@H]12; activation energy 3.43 ± 0.03 eV, reaction energy 1.28 ± 0.03 eV  ([1,4] hydrogen shift)